Easiest reactions found, calculated (electronic energies, gas phase; reactants and products apart; closed-shell steps only; ±0.5 kcal/mol)

From C#CPNOC.O=c1nn[nH][nH]1

| product | reaction energy (kcal/mol) | barrier (kcal/mol) | kind |
|---|---|---|---|
| C=C(Oc1nn[nH]n1)PNOC | -38 | 20 | addition |
| CONP=C=CC1(O)N=NNN1 | -6 | 37 | addition |

---

From ClCCCBr

| product | reaction energy (kcal/mol) | barrier (kcal/mol) | kind |
|---|---|---|---|
| Br.C=CCCl | 23 | 61 | loss of hydrogen bromide |
| C=CCBr.Cl | 20 | 63 | loss of hydrogen chloride |
| CC(Br)CCl | -1 | 73 |  |
| CC(Cl)CBr | -2 | 77 |  |
| BrC1CC1.Cl | 28 | 83 | loss of hydrogen chloride |
| C=C.ClCBr | 32 | 86 | loss of ethylene |
| C=CCl.CBr | 27 | 117 | loss of bromomethane |
| ClC/C=C\Br.[H][H] | 40 | 117 | loss of hydrogen |

---

From C=NC=C=NN.CC(S)/C=N/O

| product | reaction energy (kcal/mol) | barrier (kcal/mol) | kind |
|---|---|---|---|
| CC(/C=N/O)SCNC=C=NN | -16 | 26 | addition |